Substituent effects on [R]c1ccco1 with furan (addition), computed (gas phase, no zero-point energy; relative to separate molecules; closed-shell steps only; lowest routes found)

R = cyano: N#Cc1ccco1.c1ccoc1 → N#Cc1occc1C1C=CCO1

barrier, kJ/mol
N#Cc1ccco1.c1ccoc1 → N#Cc1occc1C1C=CCO1: 224 ± 4
FC(F)(F)c1ccco1.c1ccoc1 → FC(F)(F)c1occc1C1C=CCO1: 241 ± 4
c1ccoc1.c1coc(-c2ccco2)c1 → C1=CC(c2ccoc2-c2ccco2)OC1: 231 ± 3
CC(=O)Oc1ccco1.c1ccoc1 → CC(=O)Oc1occc1C1C=CCO1: 230 ± 2
Cc1ccco1.c1ccoc1 → Cc1occc1C1C=CCO1: 240 ± 2